Reactions found by calculation (gas phase, electronic energies; reactants and products apart)

reactant: FCCN=[C:1]=[O:2].[PH3:3]
product: FCC/N=[C:1](/[OH:2])[PH2:3]
bonds: broken P3-H4; formed C1-P3, O2-H4
reaction energy: -3.7 ± 0.5 kcal/mol
barrier: 53.6 ± 0.5 kcal/mol

reactant: O=[C:2]=[N:1]CCF.[PH3:3]
product: O=[CH:2][N:1](CCF)[PH2:3]
bonds: broken P3-H4; formed N1-P3, C2-H4
reaction energy: -18.0 ± 0.5 kcal/mol
barrier: 54.9 ± 0.5 kcal/mol

reactant: FCCN=[C:1]=[O:2].[PH3:3]
product: FCC/N=[CH:1]/[O:2][PH2:3]
bonds: broken P3-H4; formed C1-H4, O2-P3
reaction energy: -5.4 ± 0.5 kcal/mol
barrier: 65.0 ± 0.5 kcal/mol

reactant: O=C=NC[CH2:1][F:2].[PH3:3]
product: O=C=NC[CH2:1][PH2:3].[FH:2]
bonds: broken C1-F2, P3-H4; formed C1-P3, F2-H4
reaction energy: -12.7 ± 0.5 kcal/mol
barrier: 80.5 ± 2.1 kcal/mol

reactant: O=C=NC[CH2:1][F:2].[PH3:3]
product: O=C=NC[CH3:1].[F:2][PH2:3]
bonds: broken C1-F2, P3-H4; formed C1-H4, F2-P3
reaction energy: -20.2 ± 0.5 kcal/mol
barrier: 86.4 ± 0.5 kcal/mol